Isomers, calculated energies in eV (electronic energies, gas phase; best shapes found)

| isomer | energy |
|---|---|
| N/C=N\C=N\N=S | 0.00 |
| N/C=N\C1N=NS1 | 0.03 ± 0.02 |
| N=C/N=C\N=N/S | 0.55 ± 0.02 |

---

| isomer | energy |
|---|---|
| NCC#CC(=O)ON | 0.00 |
| NCC#CC1(O)NO1 | 0.99 ± 0.02 |
| NC=C=C=C(O)ON | 1.23 ± 0.02 |
| NOC(O)=C=C1CN1 | 1.97 ± 0.02 |

---

| isomer | energy |
|---|---|
| O=C1CCC(Br)C1 | 0.00 |
| OC1(Br)CC=CC1 | 0.55 ± 0.02 |
| C=CCCC(=O)Br | 0.60 ± 0.02 |
| BrC1=CCCCO1 | 0.88 ± 0.02 |
| CC1CC=C(Br)O1 | 0.94 ± 0.02 |
| C=CCOC(=C)Br | 1.91 ± 0.02 |
| Br[C@]12CC[C@H]1CO2 | 1.96 ± 0.02 |

---

| isomer | energy |
|---|---|
| CC1=N[C@H](O)C[C@@H]1CN | 0.00 |
| CC1=C(CN)CC(O)N1 | 0.17 ± 0.03 |
| C=C(CN)C(C)NC=O | 0.18 ± 0.03 |
| CC(=N)C(CN)CC=O | 0.33 ± 0.03 |
| C/C(N)=C(\CN)CC=O | 0.44 ± 0.03 |
| CC(=N)/C(=C\CO)CN | 0.74 ± 0.03 |

---

| isomer | energy |
|---|---|
| C=C1CCCC1C=O | 0.00 |
| C=CC(C=O)C(=C)C | 0.76 ± 0.01 |
| C=C(C)C1(C=O)CC1 | 0.77 ± 0.01 |
| C=C[C@]1(C=O)C[C@@H]1C | 0.84 ± 0.01 |
| C=C/C(=C/O)C(=C)C | 0.90 ± 0.01 |
| C=C[C@H]1C(=C)C[C@H]1O | 1.41 ± 0.01 |

---

| isomer | energy |
|---|---|
| COC[C@H]1C=CN[C@H]1O | 0.00 |
| COCC(C=O)/C=C\N | 0.16 ± 0.03 |
| COC/C(=C/O)CC=N | 0.30 ± 0.03 |

---

| isomer | energy |
|---|---|
| OC/C=C1/COCC[SiH2]1 | 0.00 |
| C1C[SiH2]C2(CCO2)CO1 | 0.46 ± 0.03 |
| OCCC1=[SiH]CCOC1 | 0.81 ± 0.03 |
| C=C[SiH2]C1(CO)CCO1 | 0.88 ± 0.03 |
| [CH-]1C[OH+]C12COCC[SiH2]2 | 4.13 ± 0.03 |

---

| isomer | energy |
|---|---|
| O=C(Br)CCF | 0.00 |
| O=C(CF)CBr | 0.41 ± 0.02 |
| O=CC(Br)CF | 0.53 ± 0.02 |
| O/C(Br)=C\CF | 0.83 ± 0.02 |
| O/C(Br)=C/CF | 0.84 ± 0.02 |

---

| isomer | energy |
|---|---|
| CP(C)C(C=O)/C=C/S(C)=O | 0.00 |
| CP(C)O[S+](C)/C=C/C=C/[O-] | 0.22 ± 0.03 |
| CP(C)O[S+](C)/C=C/C=C\[O-] | 0.30 ± 0.03 |
| [CH2-][S+](O)/C=C/C(C=O)P(C)C | 1.30 ± 0.03 |
| CP(C)C(C=O)/C=[C-]/[S+](C)O | 1.53 ± 0.03 |
| C=S(=O)=CCC(C=O)P(C)C | 1.99 ± 0.03 |

---

| isomer | energy |
|---|---|
| C#C/C=C/C(C=O)C(C)C | 0.00 |
| C=C=C[C@H]1[C@@H](C=O)C1(C)C | 0.20 ± 0.02 |
| CC(C)[C@H]1[C@@H]2C=C=CO[C@@H]21 | 1.52 ± 0.02 |
| CC(C)C(C=O)C1C=C=C1 | 3.06 ± 0.09 |